Lowest calculated barriers found (electronic energies, gas phase; products apart; from a machine-learned potential, ±1.2 kJ/mol)

From COC1C=CCO1
  C1=COCC1.C=O   Ea = 219 kJ/mol, energy change 65 kJ/mol  (loss of formaldehyde)
  CO.c1ccoc1   Ea = 258 kJ/mol, energy change 12 kJ/mol  (loss of methanol)
  C=CCC(=O)OC   Ea = 273 kJ/mol, energy change -79 kJ/mol
  C=CC(C=O)OC   Ea = 297 kJ/mol, energy change 34 kJ/mol
  COC/C=C\C=O   Ea = 317 kJ/mol, energy change 24 kJ/mol